Calculated relative energies of isomers, kcal/mol (gas phase, no zero-point energy; best shapes found)

CC1OCC/C1=C(/F)Cl  0.0
C=C/C(=C(/F)Cl)C(C)O  8.9 ± 0.6
C[C@@H](O)C1=CC[C@@]1(F)Cl  11.5 ± 0.6
C=C[C@@]1([C@@H](F)Cl)C[C@@H]1O  16.6 ± 0.6

Cl/C=C1/N=NSN1  0.0
Cl[C@@H]1N[C@]12N=NS2  29.5 ± 0.5
S/N=N\C1=NC1Cl  41.0 ± 0.5
S=N/N=C1\NC1Cl  46.6 ± 0.5

C/C(Cl)=C1/NCCC1C=O  0.0
O[C@@H]1CC(Cl)=C2NCC[C@H]21  0.0
O=CC/C(Cl)=C1\CCCN1  1.4 ± 0.7
CCNC1=CC(O)C=C1Cl  11.3 ± 0.7

O=C1CCCNC1  0.0
OC1=CNCCC1  8.0 ± 0.5
C=N/C=C(/O)CC  19.9 ± 0.5
CCCNC=C=O  27.7 ± 0.5

C=C1CCC1(Br)C(=O)SN  0.0
C=C1COC(Br)(SN)C1=C  3.0 ± 0.7
Br[C@@]12OC[C@H]3CC[C@]31NS2  10.5 ± 0.7
NSC1(Br)OCC2=C1CC2  23.7 ± 0.7

CC(O)C(=O)CO  0.0
C[C@@H]1O[C@@]1(O)CO  17.9 ± 0.3
C[C@@H](O)[C@@]1(O)CO1  18.6 ± 0.3